Isomers, calculated energies in kJ/mol (electronic energies, gas phase; best shapes found; ±2 kJ/mol)

| isomer | energy |
|---|---|
| N=CC1(C=O)CC1 | 0 |
| N[C@@H]1[C@@H]2C[C@]12C=O | 93 |
| [NH2+]=CC1C/C1=C/[O-] | 206 |